Loss of methane: 15 computed examples (gas phase, no zero-point energy; products apart; closed-shell steps only)

(barrier, reaction energy; kcal/mol)
C=C1C=CC1(CO)C(C)(C)O>>C.C=C1C=CC1(CO)C(C)=O  89.3 ± 0.4  9.5 ± 0.4
C[C@@H](O)[C@@H](O)C#N>>C.N#CC(O)C=O  96.0 ± 0.5  17.6 ± 0.5
CCOC(=O)C(C)(N)OC>>C.CCOC(=O)C(=N)OC  99.9 ± 0.7  9.0 ± 0.7
CCC/C(=C(\C)N)C(C)C>>C.CCCC(=C=N)C(C)C  103.8 ± 0.7  24.4 ± 0.7
CC1CSCC(C)(C)N1C>>C.C=C1CSCC(C)N1C  96.5 ± 0.8  13.9 ± 0.7
CCC1(C)NCC(=O)S1>>C.CCC1=NCC(=O)S1  98.8 ± 0.6  8.6 ± 0.6
C[C@](N)(O)[C@]1(C)COCO1>>C.CC1(C(=N)O)COCO1  89.7 ± 2.1  8.3 ± 0.7
C[Si](C)(C)[C@@H](O)[C@H](O)CC(F)(F)F>>C.C=[Si](C)[C@@H](O)[C@H](O)CC(F)(F)F  90.2 ± 0.9  52.3 ± 0.9
C[C@@H](O)[C@@H](O)[SiH3]>>C.O=CC(O)[SiH3]  87.3 ± 0.4  9.6 ± 0.4
CP(C)C[C@@H](O)[C@@H](O)S>>C.CP1C[C@@H](O)[C@H](S)O1  74.0 ± 0.7  -0.6 ± 0.6
C[C@@H](O)[C@H](O)F>>C.O=CC(O)F  92.3 ± 0.4  18.7 ± 0.4
C=C1N=CNC1(C)C>>C.C=C1N=CN=C1C  92.8 ± 0.6  14.3 ± 0.6
COC(CBr)C(Cl)=C(Br)Br>>C.O=C(CBr)C(Cl)=C(Br)Br  92.2 ± 2.1  2.3 ± 0.7
C=COCC(F)=C=CC>>C.C#C/C(F)=C/OC=C  98.2 ± 0.7  22.2 ± 0.6
C/C=C(S)\C(=C\C)C(C)C>>C.C=CC(=C\C)/C(S)=C\C  84.5 ± 0.7  17.4 ± 0.7